Addition, calculated (gas phase, no zero-point energy; relative to separate molecules; closed-shell steps only)

(barrier, reaction energy; kcal/mol)
C=C(C)CF.P → CC(C)(P)CF: 45.5 ± 0.4, -25.7 ± 0.4
OCCF.c1ccncc1 → FCCOC1C=NC=CC1: 71.0 ± 0.7, 19.7 ± 0.7
C=CC(=C)C.CF → CC(C)=CCCF: 57.8 ± 2.1, -24.0 ± 0.5
CC(=O)OC(=O)Cc1ccncc1.N → CC(N)(O)OC(=O)Cc1ccncc1: 31.6 ± 1.0, -9.4 ± 1.0
CC(=O)OC(=O)C[Si](C)(C)C.F → CC(O)(F)OC(=O)C[Si](C)(C)C: 31.5 ± 0.8, -8.5 ± 0.8
CC#CCF.Oc1ccccc1 → C/C(=C/CF)C1C=CC=CC1=O: 73.5 ± 1.0, -16.7 ± 0.8
C=P.CC(=O)OC(=O)CC=O → CC(=O)O/C(=C\C=O)OCP: 35.6 ± 0.8, -0.5 ± 0.8
C=CC(=C)C.COCF → C/C=C(/C)CC(F)OC: 56.0 ± 2.1, -25.7 ± 0.6
C=CCC(=O)OC(C)=O.P → CC(=O)OC(=O)CCCP: 47.2 ± 0.7, -25.5 ± 0.7
C#N.CC(C)CF → CC(CF)CC=N: 94.3 ± 0.6, -8.6 ± 0.5
C=C(C)CC(=O)OC(C)=O.F → CC(=O)OC(=O)CC(C)(C)F: 43.4 ± 0.8, -17.4 ± 0.8
CS(=O)(=O)CF.N → CS(N)(=O)(O)CF: 53.4 ± 0.6, 48.0 ± 0.5
CC(=O)OC(=O)CCc1ccccc1.Cl → CC(=O)OC(O)(Cl)CCc1ccccc1: 23.5 ± 1.1, -6.7 ± 1.1
C=CO.CC(=O)OC(=O)CF → CC(=O)OC(O)(CF)CC=O: 14.5 ± 0.8, -22.4 ± 0.8
CC(=O)CSO.NN1C/C1=C\O → C[C@@H](CSO)O[C@@]1(C=O)CN1N: 44.6 ± 0.8, -26.2 ± 0.8
C1=CCC=C1.FCF → FC(F)C1C=CCC1: 57.1 ± 0.6, -24.8 ± 0.6
C1=CCC=C1.O=C(O)CCF → O=C(CCF)OC1CC=CC1: 36.4 ± 0.8, -12.4 ± 0.8
CCCF.O=CO → OC(O)CCCF: 83.0 ± 0.5, -0.8 ± 0.5
CC(=O)OC(=O)C[SiH3].O=[O+][O-] → CC(=O)OC(=O)C([SiH3])OOO: 26.9 ± 2.2, -39.1 ± 0.8
C=P.CC(=O)OCF → C=POC(C)OCF: 44.8 ± 0.6, -13.0 ± 0.6
C=COC.FCc1cccs1 → COCCC1C=CS/C1=C/F: 52.2 ± 0.8, -0.6 ± 0.8
C=C/C=C/OC.COC(=O)CF → C/C=C\[C@@H](OC)[C@@H](F)C(=O)OC: 45.2 ± 0.9, -20.0 ± 0.8
C=COC.FCC(F)F → COC(C)C(F)(F)CF: 82.0 ± 0.7, -24.4 ± 0.6
CC(=O)CCF.CN(C)C → CN(C)CC(C)(O)CCF: 95.9 ± 0.7, -10.3 ± 0.7
C=C1NC1(O)F.CC(=S)C1CP1 → C[C@@](S)(CC1=N[C@]1(O)F)[C@H]1CP1: 17.7 ± 0.8, -26.6 ± 0.8